Loss of hydrogen sulfide, calculated reaction energy (gas phase, no zero-point energy; products apart; closed-shell steps only; machine-learned potential, ±0.5 kcal/mol)

reaction energy in kcal/mol
C[C@@H]1C[C@@H](S)[C@]1(C)C=O>>C[C@@H]1C=C[C@]1(C)C=O.S  +26
CNP(C)S>>C/N=P/C.S  +42
SCC1OCCCS1>>C=C1OCCCS1.S  +21
BCC(N)(S)CC>>BCC(=N)CC.S  +14
CNP(C)S>>C=PNC.S  +36
C[C@@H](S)[C@@](C)(N)S>>C=CC(C)(N)S.S  +23
C/C=C(/C)N(S)CN>>C=C/C(C)=N\CN.S  +5
OC/C(S)=C\CS>>C=CC(=S)CO.S  +13
CSCC(S)(CN)C(O)O>>CS/C=C(/CN)C(O)O.S  +24
CCC(S)CO>>C/C=C\CO.S  +23
C[C@@H](S)[C@@](C)(N)S>>C/C(N)=C(\C)S.S  +16
CCC(S)CO>>CC/C=C/O.S  +19